Computed reactions and their energies (gas phase, electronic energies; products apart; ±0.8 kcal/mol)

**BCSC(CCC)C(=O)PO**

| product | reaction energy (kcal/mol) | kind |
|---|---|---|
| CCC[C@H]1SC[BH2-][OH+][C@]12OP2 | 13.8 |  |
| BCSC(CCC)/C(O)=P\O | 13.6 | [1,3] hydrogen shift |
| BCSCCCC.O=C=PO | 30.7 |  |
| BCSC(CCC)P(O)C=O | 3.6 |  |